Calculated barriers for different R in [R]C1CO1 with hydroxyborane (gas phase, no zero-point energy; relative to separate molecules; lowest routes found; from a machine-learned potential)

R = phenoxy: BO.c1ccc(OC2CO2)cc1 → OBOCCOc1ccccc1

R,barrier / kcal/mol,reaction energy / kcal/mol
4-(trifluoromethyl)phenyl,31.4 ± 1.1,-75.0 ± 1.1
chloromethyl,36.2 ± 0.5,-77.5 ± 0.5
4-chlorophenyl,28.8 ± 0.9,-74.7 ± 0.8
methyl,34.6 ± 0.5,-75.6 ± 0.4
H,39.0 ± 0.4,-80.1 ± 0.3
phenoxy,23.8 ± 0.9,-70.8 ± 0.9
cyano,42.0 ± 0.5,-81.0 ± 0.5